Calculated reactions, lowest barriers found (gas phase, no zero-point energy; relative to separate molecules; from a machine-learned potential, ±0.8 kcal/mol)

C=C/C=C(/C)S.CC#C/C=C\N

| product | barrier (kcal/mol) | reaction energy (kcal/mol) |
|---|---|---|
| C=C[C@@H]([C@@H](C)S)[C@@H](C#CC)C=N | 39.7 | -7.7 |